Computed reactant, transition state and product (gas phase, electronic energies; ±2 kJ/mol)

C/C(N)=N/C1=NC1 → CC(=N)/N=C1/CN1 ([1,5] hydrogen shift)

14
reactant, positions in Å
C 1.57 -1.17 -1.22
C 0.66 -0.47 -0.26
N 0.93 -0.62 1.05
N -0.35 0.21 -0.74
C -1.15 0.77 0.19
N -1.30 0.91 1.45
C -2.33 1.55 0.48
H 1.61 -0.60 -2.15
H 2.57 -1.29 -0.81
H 1.17 -2.15 -1.44
H 1.71 -1.17 1.34
H 0.32 -0.20 1.74
H -2.30 2.63 0.42
H -3.31 1.10 0.46

14
transition state, 97 kJ/mol above the reactant
C 1.61 -1.17 -1.20
C 0.63 -0.56 -0.25
N 0.85 -0.47 1.03
N -0.51 -0.07 -0.83
C -1.31 0.43 0.07
N -1.33 0.51 1.38
C -2.18 1.48 0.55
H 1.73 -0.53 -2.07
H 2.58 -1.34 -0.73
H 1.22 -2.13 -1.55
H 1.77 -0.77 1.31
H -0.21 0.29 1.63
H -1.85 2.51 0.46
H -3.24 1.32 0.67

14
product, +45 kJ/mol relative to the reactant
C 1.45 -1.39 -1.26
C 0.91 -0.42 -0.26
N 1.38 -0.17 0.90
N -0.22 0.29 -0.74
C -1.07 0.59 0.15
N -1.39 0.48 1.47
C -2.21 1.38 0.57
H 1.74 -0.85 -2.16
H 2.31 -1.93 -0.87
H 0.68 -2.10 -1.55
H 2.21 -0.74 1.07
H -0.73 0.89 2.12
H -2.07 2.45 0.63
H -3.22 1.03 0.43

Changing bonds at start, saddle and product (Å; atoms numbered as listed): N3-H12 1.01, 1.43, 2.66; N6-H12 1.99, 1.17, 1.01